Lowest calculated barriers found (gas phase, no zero-point energy; relative to separate molecules; products apart, ions in contact)

reaction, barrier, reaction energy (kcal/mol)
BO.N#CCN >> NC/C=N/BO  19.6 ± 0.4  -30.4 ± 0.4
BO.N#CCN >> B/N=C(\O)CN  29.4 ± 0.4  -1.4 ± 0.4
BO.N#CCN >> B/N=C(/O)CN  30.7 ± 0.4  -1.4 ± 0.4
BO.N#CCN >> BOC(=N)CN  50.1 ± 0.4  -3.0 ± 0.4
B.N#C[SiH3] >> B/N=C\[SiH3]  4.4 ± 0.3  -31.0 ± 0.3
C=C1C[C@@H](C)[C@H](Br)C1=C=S >> C[C@@H]1CC2=C(C(=S)C2)[C@H]1Br  39.3 ± 0.7  13.4 ± 0.7
C=C1C[C@@H](C)[C@H](Br)C1=C=S >> Br.C=C1CC(C)=CC1=C=S  41.2 ± 0.7  15.9 ± 0.7
Br.C[Si](C)(C)C#N >> C[Si](C)(C)C(=N)Br  27.8 ± 0.5  2.9 ± 0.5
Br.C[Si](C)(C)C#N >> C.C[Si](C)(Br)C#N  42.6 ± 0.5  -23.8 ± 0.5
Br.C[Si](C)(C)C#N >> C[Si](C)(C)/C=N/Br  61.5 ± 2.1  26.5 ± 0.5
CC1SCC(=O)CN1C >> C=C(O)CN(C)C(C)=S  52.9 ± 0.6  0.7 ± 0.7
CC1SCC(=O)CN1C >> C=NC(C)SCC(=C)O  53.6 ± 0.6  17.5 ± 0.6
CC1SCC(=O)CN1C >> CC1SC=C(O)CN1C  65.1 ± 0.7  5.0 ± 0.6
CC1SCC(=O)CN1C >> CC1SCC(O)=CN1C  69.7 ± 0.6  5.2 ± 0.6
CC1SCC(=O)CN1C >> C=CSCC(=O)CNC  73.1 ± 0.6  15.2 ± 0.6
C=[N+](C)CO >> CN1C[OH+]C1  48.0 ± 0.3  47.2 ± 0.4
C=[N+](C)CO >> C=O.C=[NH+]C  48.3 ± 0.3  6.2 ± 0.3
C=[N+](C)CO >> C[N+](C)=CO  68.5 ± 0.4  -14.9 ± 0.3
C=[N+](C)CO >> C=NC[OH+]C  71.2 ± 0.4  35.3 ± 0.3
CN(C)C#N.Nc1ccccc1 >> CN(C)C(=N)C1C=CC=CC1=N  42.6 ± 0.8  11.8 ± 0.8
CN(C)C#N.Nc1ccccc1 >> CN(C)[C]NNc1ccccc1  68.2 ± 0.8  38.6 ± 0.8
C/C(C=N)=N\S.N#CC(Br)Br >> CC1=CNC(C(Br)Br)=NN1S  38.9 ± 0.8  2.9 ± 0.8
C/C(C=N)=N\S.N#CC(Br)Br >> C/C(=C/NC(Br)(Br)C#N)NS  41.8 ± 0.8  -10.4 ± 0.8
C/C(C=N)=N\S.N#CC(Br)Br >> CC1=CNN=C(C(Br)Br)N1S  43.8 ± 0.8  -0.6 ± 0.8
C/C(C=N)=N\S.N#CC(Br)Br >> CC(C=N)(N=S)/N=C/C(Br)Br  44.5 ± 0.8  13.6 ± 2.1
C/C(C=N)=N\S.N#CC(Br)Br >> C=C(C=N)N(S)/N=C/C(Br)Br  58.1 ± 0.9  18.5 ± 0.8